Calculated barriers (electronic energies, gas phase; closed-shell steps only)

# C=C[C@@H](CCO)C[C@@H](C=C)[N+](=O)[O-]

| product | barrier (kJ/mol) |
|---|---|
| C=C[C@@H]1C[C@H](CCO)[C@@H]2CON1O2 | 147 ± 4 |
| C=CC(C/C=C/CON=O)CCO | 178 ± 4 |
| C=C/C=C\C(C=C)CCO.O=NO | 223 ± 4 |
| C=C=CCC(C=C)CCO.O=NO | 266 ± 4 |
| C=C[C@@H](CCO)C[C@@H](C=C)ON=O | 273 ± 4 |


# C=C[C@@H](CCl)C[C@@H](C=C)P(C)C

| product | barrier (kJ/mol) |
|---|---|
| C=CC(CCl)C/C=C/C.C=PC | 190 ± 4 |
| C[C@@H]1CC=C(P(C)C)C[C@@H]1CCl | 210 ± 4 |
| C=C[C@H]([C@H]1CC[C@H]1CCl)P(C)C | 345 ± 9 |
| C=C[C@@H]1C[C@H](P(C)C)CC[C@@H]1Cl | 417 ± 4 |


# C=C[C@@H](S)C[C@@H](C=C)C(F)(F)F

| product | barrier (kJ/mol) |
|---|---|
| C[C@@H]1CC=C(S)C[C@@H]1C(F)(F)F | 206 ± 4 |
| C=C[C@H](C[C@@H]1S[C@@H]1C)C(F)(F)F | 229 ± 4 |
| C=C[C@]1(C(F)(F)F)CC[C@@H](S)C1 | 404 ± 4 |


# C#CCC(C=C)CCC=C

| product | barrier (kJ/mol) |
|---|---|
| C=C[C@@H]1C=C=C[C@H](C)CC1 | 208 ± 2 |
| C=C/C=C/CC=C.C=C=C | 246 ± 2 |
| C#CC[C@@H]1C[C@H](C=C)[C@@H]1C | 254 ± 9 |
| C=CCC[C@@H]1C=C=C[C@@H]1C | 330 ± 9 |


# C=CCCC(C=C)c1ccccc1

| product | barrier (kJ/mol) |
|---|---|
| C=CCC[C@@]1(C=C)[C@@H]2C=CC=C[C@@H]21 | 330 ± 9 |


# C=C[C@@H](C=O)C[C@@H](C=C)C(F)F

| product | barrier (kJ/mol) |
|---|---|
| C[C@@H]1CC=C(C=O)C[C@@H]1C(F)F | 175 ± 4 |
| O=CC1CCCC=C(C(F)F)C1 | 200 ± 4 |
| C=C/C=C/O.C=CC(=C)C(F)F | 247 ± 4 |
| C=C/C(=C\O)CC(C=C)C(F)F | 290 ± 4 |


# C=C[C@@H](CC(=O)O)C[C@H](C=C)B(O)O

| product | barrier (kJ/mol) |
|---|---|
| O=C(O)CC1CCCC=C(B(O)O)C1 | 180 ± 4 |


# C=CC(C=C)C[C@@H](C=C)[C@H]1CO1

| product | barrier (kJ/mol) |
|---|---|
| C=CC1=CC[C@H](C)[C@@H]([C@H]2CO2)C1 | 198 ± 2 |
| C=CC(C=C)CC(C=C)C(C)=O | 279 ± 9 |
| C=CC(C=C)CC(C=C)CC=O | 279 ± 9 |